Computed reactions and barriers (gas phase, electronic energies; reactants and products apart; closed-shell steps only; from a machine-learned potential)

reactant: CN=C=C(C)[C@@:1]1([OH:2])C[C@@H](C)[O:3]1
product: CN=C=C(C)[C:1](CC(C)[OH:3])=[O:2]
bonds: broken C1–O3, O2–H4; formed O3–H4
barrier: 33.6 ± 0.8 kcal/mol
reaction energy: -20.9 ± 0.8 kcal/mol

reactant: CN=[C:1]=C(C)[C@@:2]1(O)C[C@@H](C)[O:3]1
product: C/N=[C:1]1/C(C)=[C:2](O)CC(C)[O:3]1
bonds: broken C2–O3; formed C1–O3
barrier: 36.9 ± 0.8 kcal/mol
reaction energy: -37.9 ± 0.8 kcal/mol

reactant: CN=C=C(C)[C@@:1]1(O)[CH2:2][C@@H:3](C)[O:4]1
product: CN=C=C(C)[C:1](O)=[O:4].C[CH:3]=[CH2:2]
bonds: broken C1–C2, C3–O4
barrier: 51.1 ± 0.8 kcal/mol
reaction energy: -9.8 ± 0.8 kcal/mol

reactant: CN=C=[C:1](C)[C@@:2]1([OH:3])C[C@@H](C)O1
product: CC1C[C:2](=[O:3])O1.CN=C=[CH:1]C
bonds: broken C1–C2, O3–H4; formed C1–H4
barrier: 58.8 ± 0.8 kcal/mol
reaction energy: 0.7 ± 0.8 kcal/mol


reactant: C1=C[CH2:2]C=C[CH:1]1[c:3]1cccs1
product: c1c[cH:2]cc[cH:1]1.c1cs[cH:3]c1
bonds: broken C1–C3, C2–H4; formed C3–H4
barrier: 51.8 ± 0.8 kcal/mol
reaction energy: -10.6 ± 0.8 kcal/mol

reactant: C1=[CH:1]C[CH:4]=[CH:3][CH:2]1c1cccs1
product: C1=[C:2](c2cccs2)[CH2:3][C@@H:4]2C[C@H:1]12
bonds: broken C2–H5; formed C1–C4, C3–H5
barrier: 63.2 ± 0.8 kcal/mol
reaction energy: 5.9 ± 0.8 kcal/mol

reactant: C1=[CH:1]C(c2cccs2)[CH:2]=[CH:3][CH2:4]1
product: C1=[CH:4][CH2:3][C@H:2]2[C@H](c3cccs3)[C@@H:1]12
bonds: broken C4–H5; formed C1–C2, C3–H5
barrier: 66.2 ± 0.8 kcal/mol
reaction energy: 9.9 ± 0.8 kcal/mol

reactant: C1=CC([c:1]2[cH:2]cc[s:3]2)C=CC1
product: C1=CC([CH:1]=[C:2]=CC=[S:3])C=CC1
bonds: broken C1–S3, C2–H4; formed C1–H4
barrier: 103.9 ± 0.8 kcal/mol
reaction energy: 46.4 ± 0.8 kcal/mol


reactant: C[N:1]1[C@@H:2]2S[C@@H](F)[C@@:4]1(N)[CH2:3]2
product: C/[N:1]=[C:4](\N)C(F)S[CH:2]=[CH2:3]
bonds: broken N1–C2, C3–C4
barrier: 55.7 ± 0.6 kcal/mol
reaction energy: -1.6 ± 0.6 kcal/mol

reactant: C[N:1]1[C@@H:2]2S[C@@H](F)[C@@:4]1(N)[CH2:3]2
product: C/[N:1]=[CH:2]/SC(F)[C:4](N)=[CH2:3]
bonds: broken N1–C4, C2–C3
barrier: 62.8 ± 2.1 kcal/mol
reaction energy: 1.1 ± 0.6 kcal/mol

reactant: C[N:1]1[C@H]2C[C@:2]1([NH2:3])[C@H](F)S2
product: C[NH:1][C@H]1C[C:2](=[NH:3])[C@H](F)S1
bonds: broken N1–C2, N3–H4; formed N1–H4
barrier: 66.0 ± 0.6 kcal/mol
reaction energy: -9.0 ± 0.6 kcal/mol


reactant: CN(C)[C@@H]1[CH:1]=C[C@@H:4](CC(=O)O)[CH:3]=[CH:2]1
product: CN(C)[C@@H]1[C@H:1]2C=[C:4](CC(=O)O)[CH2:3][C@@H:2]12
bonds: broken C4–H5; formed C1–C2, C3–H5
barrier: 65.7 ± 0.9 kcal/mol
reaction energy: 6.1 ± 0.9 kcal/mol


reactant: C#C[C@@H]1C=C[C@@H:2]([CH2:3]C#[CH:4])C=[CH:1]1
product: C#C[C@@H]1C=C[CH:2]=C[C@H:1]1[CH:4]=C=[CH2:3]
bonds: broken C2–C3; formed C1–C4
barrier: 37.2 ± 0.6 kcal/mol
reaction energy: -1.9 ± 0.5 kcal/mol

reactant: C#C[C@H]1C=C[C@H]([CH2:3]C#[CH:4])[CH:2]=[CH:1]1
product: C#C[C@H]1C=C[C@H]2[C@@H:2]([CH2:1]1)[CH:4]=C=[CH:3]2
bonds: broken C3–H5; formed C1–H5, C2–C4
barrier: 76.8 ± 2.0 kcal/mol
reaction energy: 31.2 ± 2.0 kcal/mol

reactant: C#C[C@H]1C=C[C@H:2]([CH2:3]C#[CH:4])[CH:1]=C1
product: C#CC1C=C[CH:2]=[C:1]=C1.C(=[CH2:3])=[CH2:4]
bonds: broken C1–H5, C2–C3; formed C4–H5
barrier: 81.8 ± 0.4 kcal/mol
reaction energy: 66.9 ± 0.4 kcal/mol


reactant: CC[CH:1](C=O)/C(C)=[N:2]/C
product: CC/[C:1](C=O)=C(\C)[NH:2]C
bonds: broken C1–H3; formed N2–H3
barrier: 48.5 ± 0.6 kcal/mol
reaction energy: -8.6 ± 0.6 kcal/mol

reactant: C/C([CH:3](C=O)[CH2:2][CH3:1])=[N:4]\C
product: C/C(=[CH:3]\C=O)[NH:4]C.[CH2:1]=[CH2:2]
bonds: broken C1–H5, C2–C3; formed N4–H5
barrier: 53.3 ± 0.7 kcal/mol
reaction energy: 20.9 ± 0.6 kcal/mol

reactant: CCC([CH:1]=[O:2])/[C:3](C)=N/[CH3:4]
product: CC[C@@H]1[C@@H:1]([OH:2])[C@@:3]1(C)N=[CH2:4]
bonds: broken C4–H5; formed C1–C3, O2–H5
barrier: 63.2 ± 0.6 kcal/mol
reaction energy: 18.5 ± 0.6 kcal/mol

reactant: CC[CH:1](C=[O:2])/C(C)=N/C
product: CC[C:1](=C/[OH:2])/C(C)=N/C
bonds: broken C1–H3; formed O2–H3
barrier: 68.3 ± 0.6 kcal/mol
reaction energy: -3.9 ± 0.6 kcal/mol

reactant: CC[CH:1](C=O)/[C:2](=N/C)[CH3:3]
product: CC[C:1](C=O)=[C:2]=NC.[CH4:3]
bonds: broken C1–H4, C2–C3; formed C3–H4
barrier: 93.4 ± 0.6 kcal/mol
reaction energy: 20.3 ± 0.6 kcal/mol


reactant: COC1=N[NH:1][CH:2]1N
product: CO/C(N=[NH:1])=[CH:2]\N
bonds: broken N1–C2
barrier: 23.6 ± 0.5 kcal/mol
reaction energy: -1.1 ± 0.5 kcal/mol

reactant: CO[C:1]1=NN[CH:2]1[NH2:3]
product: CO/[CH:1]=N/N[CH:2]=[NH:3]
bonds: broken C1–C2, N3–H4; formed C1–H4
barrier: 47.5 ± 0.5 kcal/mol
reaction energy: -14.1 ± 0.5 kcal/mol

reactant: COC1=N[NH:1][CH:2]1[NH2:3]
product: CO/C(=N/[NH2:1])[CH:2]=[NH:3]
bonds: broken N1–C2, N3–H4; formed N1–H4
barrier: 54.6 ± 2.1 kcal/mol
reaction energy: -12.1 ± 0.5 kcal/mol

reactant: CO[C:1]1=NN[CH:2]1N
product: CO[CH:1]1[N-]N[C:2]1=[NH2+]
bonds: broken C2–H3; formed C1–H3
barrier: 58.8 ± 0.5 kcal/mol
reaction energy: 36.5 ± 0.5 kcal/mol

reactant: CO[C:1]1=[N:2]NC1[NH2:3]
product: CO[C@@:1]12[C@@H](N[NH:2]1)[NH:3]2
bonds: broken N3–H4; formed C1–N3, N2–H4
barrier: 83.9 ± 0.5 kcal/mol
reaction energy: 29.6 ± 0.5 kcal/mol


reactant: CCC(C)(CC)[CH:3](C)[CH2:2][CH3:1]
product: CCC(C)(CC)[C:3](C)=[CH2:2].[CH4:1]
bonds: broken C1–C2, C3–H4; formed C1–H4
barrier: 95.5 ± 2.0 kcal/mol
reaction energy: 16.3 ± 0.4 kcal/mol

reactant: CCC(C)[C:1](C)([CH2:2]C)[CH2:3]C
product: CCC(C)/[C:1](C)=[CH:2]\C.C[CH3:3]
bonds: broken C1–C3, C2–H4; formed C3–H4
barrier: 112.0 ± 0.4 kcal/mol
reaction energy: 18.5 ± 0.4 kcal/mol


reactant: C=C1O[C:2](Cl)=[CH:1]1.C[SiH:4](C)C=[CH2:3]
product: C=C1O[C@H:2](Cl)[C@H:1]1[CH2:3]C=[Si:4](C)C
bonds: broken Si4–H5; formed C1–C3, C2–H5
barrier: 33.2 ± 0.8 kcal/mol
reaction energy: -17.8 ± 0.8 kcal/mol


reactant: C#C/C(C=[CH2:1])=C/[SH:2]
product: C#C/C(C=[S:2])=C/[CH3:1]
bonds: broken S2–H3; formed C1–H3
barrier: 25.9 ± 0.5 kcal/mol
reaction energy: 0.0 ± 0.5 kcal/mol

reactant: C#C/C(C=[CH2:1])=C/[SH:2]
product: C#C/C(C=[S:2])=C\[CH3:1]
bonds: broken S2–H3; formed C1–H3
barrier: 49.0 ± 0.5 kcal/mol
reaction energy: -2.9 ± 0.5 kcal/mol

reactant: C#C/[C:1](=C/[SH:4])[CH:2]=[CH2:3]
product: C#C[C:1]1(C=[S:4])[CH2:2][CH2:3]1
bonds: broken S4–H5; formed C1–C3, C2–H5
barrier: 49.3 ± 2.1 kcal/mol
reaction energy: 8.0 ± 0.5 kcal/mol

reactant: C=C/C(C#[CH:1])=C\[SH:2]
product: C=CC(=C=[CH2:1])C=[S:2]
bonds: broken S2–H3; formed C1–H3
barrier: 62.8 ± 0.5 kcal/mol
reaction energy: -1.6 ± 0.5 kcal/mol


reactant: C#CC(=O)[CH:1]=[S:2].CONC(Br)[NH2:3]
product: C#CC(=O)[CH2:1][S:2][NH:3]C(Br)NOC
bonds: broken N3–H4; formed C1–H4, S2–N3
barrier: 36.8 ± 0.8 kcal/mol
reaction energy: -13.1 ± 0.8 kcal/mol


reactant: c1ccc(O[C@H]2C=C[C@@H]([C@@H:1]3[CH2:2][O:3]3)C=C2)cc1
product: c1ccc(O[C@H]2C=C[C@@H]([C:1]([CH3:2])=[O:3])C=C2)cc1
bonds: broken C1–H4, C2–O3; formed C2–H4
barrier: 62.1 ± 2.1 kcal/mol
reaction energy: -28.0 ± 0.6 kcal/mol